Computed reactions, easiest found (gas phase, no zero-point energy; reactants and products apart; closed-shell steps only; machine-learned potential)

product, barrier, reaction energy (kcal/mol)

Start: CC(=O)/[O+]=C/CO
CC(=O)OCC=[OH+]	17.6 ± 0.3	-4.6 ± 0.3  ([1,2] hydrogen shift)

---

Start: C#C/C(C)=C/F.CC/C=C\N
C/C=C/C(N)/C=C/C(C)=C/F	36.6 ± 0.8	-36.5 ± 0.8  (addition)
C#C[C@H](C)[C@@H](F)[C@@H](N)/C=C/C	39.7 ± 0.8	-22.6 ± 0.8  (addition)
C#C[C@](C)(CF)[C@@H](C=N)CC	42.2 ± 0.8	-20.4 ± 0.8  (addition)

---

Start: CC(=O)C1CNC=N1
C[C@]1(O)[C@H]2CN=CN21	44.3 ± 0.6	25.0 ± 0.6
C=N/C=N\C=C(\C)O	54.1 ± 0.6	23.3 ± 0.6
CC(=O)C1CN[C]N1	69.3 ± 0.6	24.1 ± 0.6  ([1,2] hydrogen shift)
C/C(O)=C1/CNC=N1	71.4 ± 0.6	7.5 ± 0.6  ([1,3] hydrogen shift)
C=[NH+]/C=N\C=C(/C)[O-]	73.0 ± 2.1	46.7 ± 0.6  (ring opening)
CC(=O)/C(C)=N/C=N	78.9 ± 0.6	11.0 ± 0.6
C1=NCNC1.C=C=O	83.7 ± 0.6	38.1 ± 0.6  (loss of ketene)
CC(=O)C1C=NC=N1.[H][H]	95.5 ± 0.7	32.1 ± 0.6  (loss of hydrogen)

---

Start: CC(=N)C#CC1C[SiH2]CP1C
CC(N)=C=C1[C@H]2[C@@H]1[SiH2]CP2C	61.6 ± 0.8	16.8 ± 0.8
C[SiH2]C/C(C#CC(C)=N)=P/C	99.6 ± 0.8	15.5 ± 0.8

---

Start: C=CC#CN(C)C(=C)C
C=C(C)N(C)C1=C=CC1	63.4 ± 0.7	44.2 ± 0.7  (ring closure (ring of 4))
C=C=C=C=NC.C=CC	93.9 ± 0.7	31.5 ± 0.7  (loss of propene)

---

Start: C=C=C1OCS1.CO/N=C(\C)F
C=CC1(N(OC)C(=C)F)OCS1	32.9 ± 0.9	-21.7 ± 0.8  (addition)
C=C([C]SCO)C/C(F)=N\OC	76.4 ± 0.8	-1.1 ± 0.8

---

Start: C=C1CSC1OCl
C=C1CSOC1Cl	30.4 ± 0.5	-39.5 ± 0.5
O=CC1(CCl)CS1	39.2 ± 2.1	-55.4 ± 0.5
C=C1CSC(Cl)O1	45.6 ± 2.1	-52.5 ± 0.5

---

Start: FCN1NCC(N=S)=C1[SiH3]
FCN1NCC2=NS[SiH2]C21	20.3 ± 2.1	-34.5 ± 2.1
FCN1NCC2=C1[SiH2][SH+][N-]2	20.6 ± 2.1	2.5 ± 2.1